Calculated reactions, lowest barriers found (electronic energies, gas phase; ±3 kJ/mol)

**CC1[OH+][BH-]2C(CO)C21CC=S**
→ C/C=C(\CC=S)C(BO)CO: Ea = 55 kJ/mol; reaction energy -218 kJ/mol
→ C[C@H]1OB[C@H](CO)[C@@H]1CC=S: Ea = 179 kJ/mol; reaction energy -249 kJ/mol
→ CC1[OH+][BH-]2C3COSCCC213: Ea = 253 kJ/mol; reaction energy +1 kJ/mol